Computed reactant, transition state and product (electronic energies, gas phase; ±2 kJ/mol)

C/C(=C\CS)CO → C=CC(=C)CO.S (loss of hydrogen sulfide)

Reactant (Å):
C -0.16 -0.92 -1.26
C 0.42 -0.05 -0.18
C -0.32 0.54 0.76
C -1.80 0.39 0.89
S -2.28 -1.02 1.97
C 1.91 0.12 -0.18
O 2.40 0.67 -1.39
H 0.61 -1.18 -1.99
H -0.96 -0.42 -1.80
H -0.57 -1.84 -0.84
H 0.17 1.13 1.53
H -2.26 1.29 1.28
H -2.27 0.16 -0.06
H -1.61 -0.61 3.05
H 2.22 0.73 0.68
H 2.40 -0.85 -0.09
H 1.98 1.53 -1.51

Transition state (Å), 221 kJ/mol above it:
C -0.30 -0.57 -1.12
C 0.38 0.30 -0.23
C -0.34 0.92 0.81
C -1.69 0.75 0.95
S -1.89 -2.13 0.94
C 1.87 0.24 -0.13
O 2.53 0.20 -1.38
H 0.32 -1.10 -1.83
H -1.23 -0.21 -1.55
H -0.79 -1.36 -0.29
H 0.22 1.40 1.60
H -2.20 1.08 1.84
H -2.32 0.41 0.14
H -1.39 -1.68 2.10
H 2.23 1.07 0.49
H 2.15 -0.68 0.38
H 2.33 1.01 -1.85

Product (Å), at 74 kJ/mol:
C -0.35 0.35 -1.48
C 0.25 0.46 -0.29
C -0.40 1.08 0.88
C -1.70 0.98 1.16
S -0.89 -2.90 0.92
C 1.66 -0.04 -0.05
O 2.32 -0.50 -1.20
H 0.14 -0.15 -2.30
H -1.33 0.76 -1.64
H -0.65 -2.16 -0.16
H 0.25 1.62 1.56
H -2.12 1.47 2.02
H -2.37 0.41 0.53
H -1.20 -1.83 1.64
H 2.23 0.76 0.44
H 1.63 -0.88 0.65
H 2.40 0.23 -1.81

Changing bonds at start, saddle and product (Å; atoms numbered as listed): C1–H10 1.09, 1.25, 2.84; C4–S5 1.83, 2.89, 3.98; S5–H10 3.39, 1.82, 1.34


CS/C=C\CCl.[CH2-]C#N → C=CC(CC#N)SC.[Cl-]

Reactant (Å):
C -0.81 0.56 0.01
C -1.00 -0.71 0.42
C -0.14 -1.85 0.08
Cl -0.93 -2.94 -1.19
S 0.47 1.07 -1.09
C -0.23 0.47 -2.66
H -1.46 1.34 0.36
H -1.83 -0.90 1.10
H 0.04 -2.49 0.93
H 0.80 -1.53 -0.36
H -1.18 0.97 -2.88
H 0.49 0.72 -3.44
H -0.38 -0.61 -2.64
C 1.14 1.68 1.95
C 1.07 0.37 2.38
N 0.93 -0.77 2.66
H 0.65 2.43 2.55
H 2.04 1.99 1.43

Transition state (Å), 16 kJ/mol above it:
C -0.56 0.65 0.16
C -0.93 -0.63 0.51
C -0.16 -1.80 0.22
Cl -0.93 -2.89 -1.35
S 0.64 1.01 -1.10
C -0.24 0.45 -2.58
H -1.25 1.46 0.36
H -1.81 -0.74 1.13
H -0.22 -2.60 0.94
H 0.83 -1.63 -0.17
H -1.13 1.06 -2.76
H 0.45 0.58 -3.42
H -0.51 -0.60 -2.50
C 0.89 1.58 1.72
C 1.27 0.35 2.27
N 1.45 -0.76 2.61
H 0.22 2.17 2.32
H 1.68 2.14 1.22

Product (Å), at -197 kJ/mol:
C -0.17 0.71 0.39
C -0.78 -0.60 0.80
C -0.49 -1.80 0.31
Cl -1.19 -2.94 -2.81
S 1.12 0.63 -0.88
C 0.10 0.28 -2.33
H -0.96 1.35 -0.02
H -1.57 -0.50 1.54
H -1.03 -2.68 0.64
H 0.25 -1.95 -0.46
H -0.64 1.06 -2.45
H 0.78 0.30 -3.18
H -0.36 -0.71 -2.29
C 0.38 1.47 1.60
C 1.52 0.81 2.25
N 2.43 0.34 2.80
H -0.40 1.56 2.35
H 0.70 2.47 1.31

Changing bonds at start, saddle and product (Å; atoms numbered as listed): C3–Cl4 1.85, 2.06, 3.40; C1–C14 2.97, 2.32, 1.54